Computed activation energies (electronic energies, gas phase; relative to separate molecules; from a machine-learned potential)

BrC1=NN1.S=C1C=N1

| product | barrier (kcal/mol) |
|---|---|
| S=C1NC1N1N=C1Br | 4.6 ± 0.6 |
| N=C(Br)/N=C\N=C=S | 10.2 ± 0.6 |
| BrC1=NC2N=C2SN1 | 10.5 ± 2.1 |